Computed reactions, easiest found (gas phase, no zero-point energy; reactants and products apart; closed-shell steps only; machine-learned potential)

product, reaction energy, barrier (kcal/mol)

From CCC/C=C(\S)C(C)=O
CCCC1S/C1=C(/C)O	18.0 ± 0.6	43.6 ± 2.1
CCCCC(=S)C(C)=O	3.1 ± 0.6	56.3 ± 0.6
C/C(O)=C(\S)[C@@H]1C[C@@H]1C	19.7 ± 0.6	58.2 ± 0.7
C=CC(=S)C(C)=O.CC	25.4 ± 0.7	66.9 ± 0.6  (loss of ethane)
C=C(O)/C(S)=C/CCC	14.4 ± 0.6	72.2 ± 0.6  ([1,3] hydrogen shift)
CCCC=C=S.C[C]O	85.5 ± 0.6	81.8 ± 0.6

From C=N/C(P)=C\O.CPC1(S)CC1
CP[C@@]1(S)C[C@@H]1C/N=C(/P)CO	-11.2 ± 0.8	67.4 ± 0.8  (addition)
C/N=C(/P)[C@@H](O)[C@@H]1C[C@@]1(S)PC	-10.7 ± 0.8	68.3 ± 0.9  (addition)
C=N[C@@H](P)[C@@H](O)P(C)C1(S)CC1	-12.3 ± 0.8	83.3 ± 0.8  (addition)

From C=C(C)SON
CC(C)=S.N=O	12.1 ± 0.4	32.9 ± 0.5

From C#CCOCC.CPC=C=S
C=C(COCC)SC#CPC	-26.5 ± 0.8	27.9 ± 0.8  (addition)
CCOC/C=C/SC#CPC	-25.2 ± 0.8	31.4 ± 0.8  (addition)

From OC1=C=NCC1
O=C1C=NCC1	-72.5 ± 2.0	11.4 ± 2.0  ([1,3] hydrogen shift)
N#CC1(O)CC1	-54.6 ± 2.0	19.9 ± 2.1  ([1,3] shift of a group)
OC1C#[N+][CH-]C1	4.2 ± 2.0	57.4 ± 2.0  (hydrogen shift)

From C=C=C=C(C)SC(C)CN
C=C=CC(C)=S.C=CCN	14.9 ± 0.7	50.4 ± 0.7
C=C=C=C(C)SCC.C=N	23.6 ± 0.7	108.3 ± 0.7

From N#C/C(CF)=N/S
C=C(C#N)N=S.F	21.7 ± 2.1	44.7 ± 0.5  (loss of hydrogen fluoride)
CF.N#CC#[N+][S-]	26.2 ± 0.5	75.3 ± 0.5  (loss of fluoromethane)

From C=C(O)C(O)Br
Br.C=C(O)C=O	5.8 ± 0.5	25.6 ± 0.5  (loss of hydrogen bromide)
Br.CC(=O)C=O	3.6 ± 0.5	40.5 ± 0.4  (loss of hydrogen bromide)
O[C@@H]1C[C@@]1(O)Br	15.7 ± 0.4	50.0 ± 0.4
CC(O)(Br)C=O	-11.2 ± 0.4	50.2 ± 0.4

From C=C1C(C)=NC[C@@H](C)[C@H]1C
CC1=C(C)[C@H](C)[C@H](C)C=N1	0.3 ± 0.7	63.6 ± 0.7  ([1,5] hydrogen shift)

From C=C(C)C(C)(S)C(=C)C
C=C(C)C1(C)SC1(C)C	-8.8 ± 0.6	50.8 ± 0.6
C=C1CC(C)(C)C1(C)S	0.5 ± 0.6	64.4 ± 2.1
C=C1CC[C@@H](C)[C@@]1(C)S	-18.3 ± 0.6	70.5 ± 2.1
C=C(C)C(C)=S.C=CC	15.5 ± 0.6	76.3 ± 0.6  (loss of propene)
CC1=CC(C)(C)C1(C)S	0.4 ± 0.6	97.1 ± 0.6

From C=NC(C)=S.CC(Cl)CBr
C/C(S)=N/C[C@@H](Br)[C@H](C)Cl	-24.5 ± 0.7	41.2 ± 0.7  (addition)
C/N=C(/C)S[C@@H](Br)[C@H](C)Cl	-14.3 ± 0.7	51.4 ± 0.7  (addition)
C=N[C@@](C)(S)C[C@@H](Cl)CBr	-11.1 ± 0.7	66.7 ± 0.7  (addition)

From NOC1=NC(=O)NCO1
NOC1=NC(O)=NCO1	6.6 ± 0.6	45.7 ± 0.6  ([1,3] hydrogen shift)
N=COC(N=C=O)ON	13.7 ± 0.6	71.1 ± 0.7
N=CO/C(=N\C=O)ON	24.7 ± 0.7	89.9 ± 0.7